Calculated reactions, lowest barriers found (gas phase, electronic energies; products apart; from a machine-learned potential)

product, reaction energy, barrier (kJ/mol)

Start: CC[C@@H](OC)[C@H](O)OC
CCC(C=O)OC.CO	69 ± 2	197 ± 2
CCCOC.COC=O	13 ± 2	359 ± 2
Start: C[C@@H]1C(=O)C(=C=O)[C@H]1CSP
C[C@@H]1C(=O)[C@@]2(C=O)PSC[C@@H]12	-90 ± 3	170 ± 3
C/C=C1\OC(=O)\C1=C/CSP	8 ± 3	343 ± 3
Start: COCC(=O)CC(N)=O
COCC(=O)CC(=N)O	59 ± 3	199 ± 3
COCC(=O)/C=C(\N)O	42 ± 3	239 ± 3
CO/C=C1/CC(N)(O)O1	157 ± 3	239 ± 3
COC/C(O)=C\C(N)=O	18 ± 3	266 ± 3
C=C(O)CC(N)=O.C=O	67 ± 3	266 ± 3
COC/C(O)=C/C(N)=O	-10 ± 3	282 ± 3
CO/C=C(/O)CC(N)=O	47 ± 3	299 ± 3
COCC(C)=O.N=C=O	66 ± 3	352 ± 3